Isomers by computed energy, kJ/mol (electronic energies, gas phase; best shapes found; from a machine-learned potential)

isomer,energy
O=C1COC(S)(Br)C1,0
O[C@H]1C=C[C@](S)(Br)O1,28 ± 2
S[C@]1(Br)C[C@@H]2O[C@@H]2O1,92 ± 2
O[C@H]1O[C@H]1CC(=S)Br,104 ± 2

---

isomer,energy
C=C(N)c1ccns1,0
NC1=C2SN=CC2C1,165 ± 2
C=C(N)c1c[c-][nH+]s1,182 ± 2
C=C([NH-])C1C=CN=[S+]1,265 ± 9

---

isomer,energy
CO/C(=C\N)C(C)C=S,0
CO/C(=C\N)CCC=S,4 ± 3
CO/C(=C\N)[C@H]1C[C@@H]1S,32 ± 3

---

isomer,energy
C[C@@]1(O)N[C@]2(N)CN1CO2,0
CC(=O)N1CONC(N)C1,95 ± 3
C[C@]1(O)N2CON1[C@@H](N)C2,160 ± 3
CN1CON(C=N)C1(C)O,195 ± 3
CC1(O)NOCN1CC=N,197 ± 3

---

isomer,energy
CC1C(=N)N(O)CN1C,0
CC(C#N)N(C)CNO,24 ± 3
CC1[C]NCN1CNO,174 ± 3

---

isomer,energy
C/N=C1\C=C(Cl)CC1(N)Br,0
C=NC1=C[C@H](Cl)C[C@]1(N)Br,20 ± 3
CNC1=CC(Cl)=CC1(N)Br,21 ± 3

---

isomer,energy
N=C1CC(=O)CC=N1,0
N=C1N=CCC1C=O,13 ± 2
N=C1N=CC[C@H]2O[C@H]12,297 ± 2

---

isomer,energy
CCSC(C#N)CO,0
CCSC(=C=N)CO,97 ± 2
CCSC1=C(N)OC1,101 ± 2
CCSC1(CO)C=N1,174 ± 2

---

isomer,energy
CCN(N)[SiH2]CCCl,0
CCN(N)C([SiH3])CCl,110 ± 2
CC[NH+](N)C([SiH2-])CCl,266 ± 2

---

isomer,energy
SC1=CCN=C1Cl,0
S=C1CCN=C1Cl,5 ± 2
SC1=C(Cl)N=CC1,19 ± 2
[S-]C1=CC[NH+]=C1Cl,87 ± 2
[S-]C1=C(Cl)[NH+]=CC1,91 ± 2
C=N/C(Cl)=C1\CS1,128 ± 2
C/C=N\C(Cl)=C=S,134 ± 2